Ring closure (ring of 6), calculated barrier and reaction energy (gas phase, electronic energies)

barrier, reaction energy in kcal/mol
CC#CS/C(N=S)=C(\F)CN | CC1=C=[S+]/C(=C(\F)CN)[N-]S1 | 10.5 ± 2.1 | -2.0 ± 2.1
C=C/C(N)=C(/C)C=O | CC1=COCC=C1N | 22.7 ± 0.6 | 3.2 ± 0.6
C=C/C(N=O)=C(C)\N=C/C | CC1=NC(C)CC=C1N=O | 24.6 ± 0.7 | -18.0 ± 0.7
C=C(CF)/C(Cl)=N\C#N | FCC1=C(Cl)N=C=NC1 | 43.3 ± 0.6 | 30.9 ± 0.6